Lowest calculated barriers found (gas phase, electronic energies; ±0.6 kcal/mol)

**C=C=C(F)/C(C)=C/N**

| product | barrier (kcal/mol) | reaction energy (kcal/mol) |
|---|---|---|
| C=C1C(F)=C(C)C1N | 26.5 | -5.6 |
| CC1=C(F)C1(C)C=N | 65.5 | +19.0 |